Calculated reaction energies (electronic energies, gas phase; products apart; closed-shell steps only; machine-learned potential, ±3 kJ/mol)

reaction, reaction energy (kJ/mol)
CCS/C(O)=C(\O)C(C)Cl -> C/C=C(/O)C(=O)SCC.Cl | -5
CCS/C(O)=C(\O)C(C)Cl -> C/C=C(\O)C(=O)SCC.Cl | -24
CCS/C(O)=C(\O)C(C)Cl -> CC.CC(Cl)C(=O)C(O)=S | 12
CCS/C(O)=C(\O)C(C)Cl -> C.CCSC(=O)/C(O)=C\Cl | 21
O=C(C#CCSCS)C(=S)Cl -> C=C=CC(=O)C(=S)Cl.S=CS | 52
O=C(C#CCSCS)C(=S)Cl -> O=C(/C=C1\CSCS1)C(=S)Cl | -162
O=C(C#CCSCS)C(=S)Cl -> C=S.O=C(C#CCS)C(=S)Cl | 117
C=C[C@H]1C=C[C@@H](C)[C@@H]1CC -> CC[C@H]1[C@H](C)[C@@H]2C[C@H]3[C@@H]2[C@H]31 | 52
C=C[C@H]1C=C[C@@H](C)[C@@H]1CC -> CC[C@H]1[C@H](C)[C@@H]2C=C[C@H]1C2 | -32